Loss of carbon dioxide: 8 computed examples (gas phase, electronic energies; products apart; closed-shell steps only; from a machine-learned potential, ±1.9 kJ/mol)

(barrier, reaction energy; kJ/mol)
O=C(Br)C1OC1=O>>O=C=CBr.O=C=O  100  -99
C=C(COC)OC(=O)O>>COCC(C)=O.O=C=O  144  -74
C=C(BOC)OC(=O)O>>COBC(C)=O.O=C=O  154  -41
C=C(BOC)OC(=O)O>>C=C(O)BOC.O=C=O  171  -38
C=C(COC)OC(=O)O>>C=C(O)COC.O=C=O  171  -34
COC(C)OC(=O)O>>COC(C)O.O=C=O  186  -10
C=C(BOC)OC(=O)O>>COBCC=O.O=C=O  237  -54
[BH3-][NH2+]CC(=O)O>>O=C=O.[BH3-][NH2+]C  339  -34